Retro-[2+2] cycloaddition: 12 computed examples (electronic energies, gas phase; closed-shell steps only; machine-learned potential)

(barrier; kcal/mol)
C=N[C@H](C)N1CN[C@@H]1C | C=NC(C)N=C.CC=N | 47.5 ± 0.6
C/N=C/C1(O)CON1C | C/N=C/C(O)=N\C.C=O | 41.9 ± 2.1
F[C@H]1[C@H]2O[C]N12 | FC1C=N1.[C-]#[O+] | 25.5 ± 0.4
C[C@H]1[C@H](N)CN1CF | C/C=N/CF.C=CN | 64.0 ± 2.1
O=C1CC(O)(O)O1 | C=C=O.O=C(O)O | 44.9 ± 0.3
CN(O)C1=C(F)[C@H]2CO[C@@]12C | C=O.CC1=CC(F)=C1N(C)O | 52.7 ± 0.8
CC1(C)NC(C=O)O1 | CC(C)=O.N=CC=O | 48.2 ± 0.6
CC[C@H]1CS[C@]1(C)O | C=S.CC/C=C(\C)O | 49.9 ± 0.6
CC1(SNO)COC1=O | C=C(C)SNO.O=C=O | 45.8 ± 0.7
CB(N)[C@]1(C)OC[C@@H]1C | C=CC.CB(N)C(C)=O | 64.8 ± 0.7
C[C@H]1OC[C@]12CC2=O | C/C=C1/CC1=O.C=O | 63.2 ± 0.3
C[C@H]1C[C@@](O)(C#CBr)N1 | C=C(O)C#CBr.CC=N | 68.2 ± 2.1